Calculated barriers (gas phase, electronic energies; relative to separate molecules)

# COCCC1(O)CS1
  COCCC(=O)CS   activation energy 136 ± 2 kJ/mol
  COCCC(O)C=S   activation energy 195 ± 2 kJ/mol
  COCC/C(O)=C\S   activation energy 214 ± 2 kJ/mol
  COC/C=C(\O)CS   activation energy 218 ± 2 kJ/mol
  COC/C=C(/O)CS   activation energy 225 ± 2 kJ/mol
  COCCC(=O)SC   activation energy 250 ± 9 kJ/mol
  COCCCC(O)=S   activation energy 307 ± 9 kJ/mol


# CN.COC(=O)C1=CCC1
  CNC(O)(OC)C1=CCC1   activation energy 162 ± 3 kJ/mol  (addition)
  CO/C(O)=C1\CCC1CN   activation energy 272 ± 3 kJ/mol  (addition)


# Br.C1=CCC1
  BrC1CCC1   activation energy 132 ± 2 kJ/mol  (addition)
  CC/C=C\Br   activation energy 260 ± 1 kJ/mol
  BrC1=CCC1.[H][H]   activation energy 358 ± 2 kJ/mol